Calculated reaction energies (gas phase, no zero-point energy; products apart; from a machine-learned potential, ±0.7 kcal/mol)

C=C[C@H](CC)S[C@H](O)NC

| product | reaction energy (kcal/mol) | kind |
|---|---|---|
| C=CC(CC)SC=O.CN | 7.2 | loss of methylamine |
| C=CC(CC)S/C=N\C.O | 8.0 | loss of water |